Isomers by computed energy, kJ/mol (electronic energies, gas phase; best shapes found; machine-learned potential, ±3 kJ/mol)

O=C(Cl)C(CO)/N=C(/F)C=S < OCC1=C(Cl)OC(S)C(F)=N1 < O=C(Cl)/C(CO)=N\C(F)=C/S < O=C(Cl)/C(CO)=N\C(F)C=S < OCC1=NC(F)=COC1(S)Cl < OCC1=N[C@]2(F)S[C@@H]2O[C@H]1Cl < OCC(/N=C(/F)C=S)=C(/O)Cl
0, 8, 11, 29, 31, 32, 48